Hydrogen shift: 12 computed examples (gas phase, no zero-point energy; closed-shell steps only; machine-learned potential)

(barrier, reaction energy; eV)
C[C@@H]1C[C@@H](O)NC[C@H]1Br>>C[C@@H]1[CH-][C@@H](O)[NH2+]C[C@H]1Br  3.34 ± 0.03  2.90 ± 0.03
C/C=C1\N=CC(C)N([SiH3])N1C>>C/C=C1\[N-]C=C(C)N([SiH3])[NH+]1C  2.33 ± 0.04  1.32 ± 0.03
CC1CC=NNC1>>C[C-]1CC=N[NH2+]C1  3.40 ± 0.02  3.28 ± 0.02
C/N=C1\O[SiH2]C(C)N1S>>C/N=C1\O[SiH-]C(C)[NH+]1S  2.82 ± 0.03  1.96 ± 0.03
C[C@@H]1[C@H]2[C@H](N)CN[C@]21C>>C[C-]1[C@H]2[C@H](N)C[NH2+][C@@]12C  2.88 ± 0.03  2.74 ± 0.03
CC[C@@H]1C(=O)N(C)C[C@@H]1Cl>>CCC1=C([O-])[NH+](C)CC1Cl  3.34 ± 0.03  1.41 ± 0.03
C=C[C@@H]1C(=O)NO[C@H]1C>>C=CC1=C([O-])N[OH+]C1C  3.09 ± 0.03  2.60 ± 0.03
C[C@@]1([C@@H](Cl)C#CO)CCNC1>>C[C@@]1([C@@H](Cl)C#CO)[CH-]C[NH2+]C1  3.19 ± 0.03  2.92 ± 0.03
O=C1C(=S)C2PN12>>O=C1[C@@H]([S-])[C@@H]2P=[N+]12  1.37 ± 0.02  1.26 ± 0.09
C[C@@H]1OC[C@@H]1[C@@H](Cl)NCS>>C[C@@H]1[OH+]C[C-]1[C@@H](Cl)NCS  3.97 ± 0.03  3.50 ± 0.03
CN1CSCN1C>>CN1[CH-]SC[NH+]1C  3.20 ± 0.02  3.08 ± 0.02
C=C1CN(C)C(=C)C1Cl>>C=C1C[NH+](C)C(=C)[C-]1Cl  2.99 ± 0.03  1.66 ± 0.03